Computed reactant, transition state and product (gas phase, no zero-point energy; ±3 kJ/mol)

N=C=C(/C=C\O)CNO → N=C=C(/C=C\O)C[NH2+][O-]

Reactant (Å):
N 0.980 -0.837 3.090
C 0.537 -0.441 2.017
C -0.106 -0.109 0.911
C -0.941 1.100 0.885
C -1.343 1.796 -0.192
O -1.025 1.599 -1.488
C 0.001 -1.052 -0.257
N 0.807 -0.434 -1.318
O 0.986 -1.406 -2.352
H 1.934 -0.552 3.301
H -1.287 1.470 1.839
H -2.008 2.637 -0.061
H -0.293 0.948 -1.551
H -0.988 -1.237 -0.676
H 0.432 -2.006 0.053
H 1.742 -0.280 -0.954
H 0.626 -0.974 -3.131

Transition state (Å), 98 kJ/mol above it:
N 0.679 -0.640 3.299
C 0.391 -0.330 2.144
C -0.117 -0.137 0.935
C -1.056 0.939 0.614
C -1.504 1.301 -0.629
O -1.191 0.862 -1.813
C 0.314 -1.075 -0.141
N 1.054 -0.302 -1.210
O 0.603 -0.600 -2.494
H 1.533 -0.219 3.659
H -1.449 1.502 1.447
H -2.242 2.107 -0.621
H 0.862 0.693 -1.049
H -0.540 -1.490 -0.671
H 0.960 -1.872 0.214
H 2.055 -0.475 -1.188
H -0.299 -0.041 -2.379

Product (Å), at +65 kJ/mol:
N 0.952 0.219 3.066
C 0.489 0.183 1.929
C -0.149 0.002 0.783
C -1.362 0.768 0.484
C -1.963 0.923 -0.713
O -1.553 0.512 -1.914
C 0.374 -1.087 -0.105
N 1.434 -0.590 -1.043
O 0.991 0.305 -1.977
H 1.732 0.859 3.200
H -1.857 1.224 1.329
H -2.920 1.428 -0.741
H 2.167 -0.157 -0.477
H -0.416 -1.493 -0.732
H 0.831 -1.887 0.481
H 1.851 -1.399 -1.513
H -0.551 0.411 -1.941

Changing bonds at start, saddle and product (Å; atoms numbered as listed): O6–H13 0.98, 2.20, 4.04; O9–H17 0.96, 1.07, 1.55; O6–H17 3.47, 1.39, 1.01; N8–H13 1.78, 1.03, 1.02